Computed activation energies (electronic energies, gas phase; closed-shell steps only; machine-learned potential, ±2 kJ/mol)

{"reactant": "C=C=C(F)C(C)CN", "reactions_kj_mol": [{"product": "C=C/C(F)=C/C.C=N", "barrier": 187}, {"product": "C=C/C(F)=C\\C.C=N", "barrier": 190}, {"product": "C/C=C/N.CC#CF", "barrier": 236}, {"product": "CC1CNCC=C1F", "barrier": 264}, {"product": "C=C=C=C(C)CN.F", "barrier": 295, "type": "loss of hydrogen fluoride"}, {"product": "C=C=C(F)CC.C=N", "barrier": 425}]}
{"reactant": "CNOC(=O)SC", "reactions_kj_mol": [{"product": "C=N.CSC(=O)O", "barrier": 175}, {"product": "CSC(=O)OCN", "barrier": 267}, {"product": "CSC1(O)ON1C", "barrier": 279}, {"product": "CNOC(=S)OC", "barrier": 300, "type": "[1,3] shift of a group"}, {"product": "CNOC.O=C=S", "barrier": 309}]}